Loss of isocyanic acid: 12 computed examples (gas phase, electronic energies; products apart; closed-shell steps only; ±2 kJ/mol)

(reaction energy; kJ/mol)
- NC(=O)CCBr → CCBr.N=C=O: 64
- C[Si](C)(C)C(Br)CC(N)=O → CC(Br)[Si](C)(C)C.N=C=O: 68
- NC(=O)C1CCCON1 → C1CCONC1.N=C=O: 76
- NC(=O)C(Br)CCCl → ClCCCBr.N=C=O: 65
- CC(=O)N(C)OC#N → C=NC(C)=O.N=C=O: -175
- NC(=O)C(Br)CO → N=C=O.OCCBr: 73
- NC(=O)CC(Br)C(F)(F)F → CC(Br)C(F)(F)F.N=C=O: 62
- CC(C)(C)CC(Br)C(N)=O → CC(C)(C)CCBr.N=C=O: 62
- COCC[Si](Cl)(Br)OC#N → COC/C=[Si](/Cl)Br.N=C=O: 254
- NCCC(Br)C(N)=O → N=C=O.NCCCBr: 69
- NC(=O)C(Br)CS → N=C=O.SCCBr: 69
- N#CCC(Br)CC(N)=O → CC(Br)CC#N.N=C=O: 68